Computed reactions, easiest found (electronic energies, gas phase; products apart; ±1.4 kJ/mol)

Reactions of C#CO/C(C=O)=C/C

| product | reaction energy (kJ/mol) | barrier (kJ/mol) |
|---|---|---|
| C#CO/C(C=C)=C/O | 29 | 143 |
| C=C=O.CC#CC=O | -33 | 169 |
| CC=C=COC=C=O | 13 | 203 |
| C=CC1(C=O)OC1=C | -58 | 244 |
| C/C=C(\C=O)C=C=O | -197 | 245 |